Loss of methane, calculated (gas phase, no zero-point energy; closed-shell steps only; from a machine-learned potential)

barrier in kcal/mol
CC[C@]1(C)C[C@H](O)CC=N1>>C.CCC1=NC=CC(O)C1  75 ± 1
CC(=O)NCCCc1ccc(F)cc1>>C.O=C=NCCCc1ccc(F)cc1  87 ± 1
C=CC(=N)N(C)C(C)O>>C.C=CC(=N)N(C)C=O  87 ± 1
CCCCC(C)=O>>C.CCCC=C=O  89 ± 1
CCCC>>C.C1CC1  111 ± 2
COC(C)(C)Cc1ccoc1>>C.C=C(Cc1ccoc1)OC  116 ± 1